Computed reactions and barriers (gas phase, no zero-point energy; reactants and products apart; closed-shell steps only)

CC/C(C)=C(\C)[C:1]#C[SH:2]>>CC/C(C)=C(\C)[CH:1]=C=[S:2]
broken S2-H3; formed C1-H3
barrier 172 ± 3 kJ/mol, energy change -50 ± 3 kJ/mol

C/C(C#[C:3]S)=[C:2](/C)C[CH3:1]>>CC(=C=[CH:3]S)[C:2]1(C)C[CH2:1]1
broken C1-H4; formed C1-C2, C3-H4
barrier 340 ± 3 kJ/mol, energy change 36 ± 3 kJ/mol

* * *

C/[N:1]=C1\C[CH:2]([OH:3])[N:4]1C>>C[NH:1]/C(C[CH:2]=[O:3])=[N:4]\C
broken C2-N4, O3-H5; formed N1-H5
barrier 208 ± 2 kJ/mol, energy change -27 ± 2 kJ/mol

CN1/C(=[N:1]/C)[CH2:2][CH:3]1[OH:4]>>CN(C([NH:1]C)=[CH2:2])[CH:3]=[O:4]
broken C2-C3, O4-H5; formed N1-H5
barrier 233 ± 2 kJ/mol, energy change -51 ± 2 kJ/mol

C/N=[C:1]1\[CH2:2][CH:3](O)[N:4]1C>>CN=[C:1]=[N:4]C.O[CH:3]=[CH2:2]
broken C1-C2, C3-N4
barrier 240 ± 2 kJ/mol, energy change 102 ± 2 kJ/mol

* * *

S=[C:3]([SiH:2](OCS)[NH2:1])[Cl:4]>>S=[C:3]([NH2:1])[SiH:2](OCS)[Cl:4]
broken N1-Si2, C3-Cl4; formed N1-C3, Si2-Cl4
barrier 123 ± 2 kJ/mol, energy change -100 ± 2 kJ/mol

N[SiH](C(=S)Cl)[O:1][CH2:2][SH:3]>>N[SiH](C(=S)Cl)[OH:1].[CH2:2]=[S:3]
broken O1-C2, S3-H4; formed O1-H4
barrier 184 ± 2 kJ/mol, energy change 58 ± 2 kJ/mol

N[SiH](OC[SH:1])[C:2](Cl)=[S:3]>>N[Si@@H]1OC[S:1][C@:2]1(Cl)[SH:3]
broken S1-H4; formed S1-C2, S3-H4
barrier 192 ± 2 kJ/mol, energy change -52 ± 2 kJ/mol

N[SiH:1](OCS)[C:2](Cl)=[S:3]>>N[Si@@:1]1(OCS)[C@H:2](Cl)[S:3]1
broken Si1-H4; formed Si1-S3, C2-H4
barrier 211 ± 2 kJ/mol, energy change -66 ± 2 kJ/mol

* * *

C/[CH:1]=C/C1=C([NH2:2])CNC1>>C[CH2:1]/C=C1/CNCC1=[NH:2]
broken N2-H3; formed C1-H3
barrier 142 ± 3 kJ/mol, energy change 12 ± 3 kJ/mol

* * *

CCO/C(CC)=[C:1](/[NH2:2])[F:3]>>CCOC(CC)=[C:1]=[NH:2].[FH:3]
broken C1-F3, N2-H4; formed F3-H4
barrier 228 ± 3 kJ/mol, energy change 91 ± 3 kJ/mol

CCO/[C:1](CC)=C(\F)[NH2:2]>>CCO[CH:1](CC)C(F)=[NH:2]
broken N2-H3; formed C1-H3
barrier 266 ± 3 kJ/mol, energy change -46 ± 3 kJ/mol

CC/C(=C(\N)F)[O:3][CH2:2][CH3:1]>>CC/C(=C(\N)F)[OH:3].[CH2:1]=[CH2:2]
broken C1-H4, C2-O3; formed O3-H4
barrier 277 ± 3 kJ/mol, energy change 68 ± 3 kJ/mol

CC[O:1]/[C:2](=C(/N)F)[CH2:3]C>>CC[OH:1].C[CH:3]=[C:2]=C(N)F
broken O1-C2, C3-H4; formed O1-H4
barrier 343 ± 3 kJ/mol, energy change 132 ± 3 kJ/mol

* * *

NN[C:1]1=C=CN=C[O:2]1>>NN[C:1]#C/C=N\C=[O:2]
broken C1-O2
barrier 86 ± 2 kJ/mol, energy change -14 ± 2 kJ/mol

N[NH:1]C1=[C:2]=CN=CO1>>N/[N:1]=c1\ocnc[cH:2]1
broken N1-H3; formed C2-H3
barrier 107 ± 2 kJ/mol, energy change -198 ± 2 kJ/mol

NNC1=C=[CH:1][N:2]=[CH:3][O:4]1>>NNC(C#[CH:1])=[O:4].[N:2]#[CH:3]
broken C1-N2, C3-O4
barrier 109 ± 3 kJ/mol, energy change -44 ± 2 kJ/mol

C1=NC=[C:3]=C([NH:2][NH2:1])O1>>c1nc[c:3]([NH2:1])c(=[NH:2])o1
broken N1-N2; formed N1-C3
barrier 192 ± 9 kJ/mol, energy change -306 ± 2 kJ/mol

* * *

C/[CH:1]=[CH:2]/C([NH2:3])=[C:4](/C)Cl>>C[CH2:1][C@@H:2]1C(=[NH:3])[C@@:4]1(C)Cl
broken N3-H5; formed C1-H5, C2-C4
barrier 284 ± 9 kJ/mol, energy change 96 ± 2 kJ/mol

C/[CH:1]=C/C(N)=C(\Cl)[CH3:2]>>C[CH2:1]/C=C(/N)C(Cl)=[CH2:2]
broken C2-H3; formed C1-H3
barrier 287 ± 2 kJ/mol, energy change 26 ± 2 kJ/mol

C/C=C/C(N)=[C:1](/[CH3:2])[Cl:3]>>C/C=C/C(N)=[C:1]=[CH2:2].[ClH:3]
broken C1-Cl3, C2-H4; formed Cl3-H4
barrier 297 ± 2 kJ/mol, energy change 139 ± 2 kJ/mol

C/C(Cl)=[C:2](/C=C/[CH3:1])[NH2:3]>>CC(Cl)=[C:2]=CC=[CH2:1].[NH3:3]
broken C1-H4, C2-N3; formed N3-H4
barrier 379 ± 3 kJ/mol, energy change 140 ± 2 kJ/mol

* * *

C[C@H]([SiH](C)C)[C@H:1](O)C[NH2:2]>>CC([SiH](C)C)[C-:1](O)C[NH3+:2]
broken C1-H3; formed N2-H3
barrier 319 ± 3 kJ/mol, energy change 301 ± 3 kJ/mol

C[SiH](C)[C@H:1](C)[C@H:2](CN)[OH:3]>>C[SiH](C)[CH2:1]C.NC[CH:2]=[O:3]
broken C1-C2, O3-H4; formed C1-H4
barrier 361 ± 3 kJ/mol, energy change 68 ± 3 kJ/mol

C[C@@H]([SiH](C)C)[C@@H:1]([OH:2])[CH2:3]N>>CC([SiH](C)C)[CH:1]=[O:2].N[CH3:3]
broken C1-C3, O2-H4; formed C3-H4
barrier 383 ± 3 kJ/mol, energy change 63 ± 3 kJ/mol

C[SiH:3](C)[C@H:2]([C@H](O)CN)[CH3:1]>>C[Si:3](C)([CH3:1])[CH2:2]C(O)CN
broken C1-C2, Si3-H4; formed C1-Si3, C2-H4
barrier 463 ± 9 kJ/mol, energy change -47 ± 3 kJ/mol

C[C@@H]([SiH](C)C)[C@@H:1](O)[CH2:2][NH2:3]>>CC([SiH](C)C)[CH2:1]O.[CH2:2]=[NH:3]
broken C1-C2, N3-H4; formed C1-H4
barrier 464 ± 3 kJ/mol, energy change 115 ± 3 kJ/mol

C[SiH](C)[C@@H:1](C)[C@H:2](O)[CH2:3]N>>C[SiH](C)[CH2:1]C.N/[CH:3]=[CH:2]/O
broken C1-C2, C3-H4; formed C1-H4
barrier 470 ± 3 kJ/mol, energy change 107 ± 3 kJ/mol

* * *

C[C@@]1(Cl)[C@@H]([SiH3])[CH2:4][O:3][O:2]C(Br)=[CH:1]1>>C[C@@](Cl)([C@@H]([SiH3])[CH:4]=[O:3])[CH2:1]C(Br)=[O:2]
broken O2-O3, C4-H5; formed C1-H5
barrier 48 ± 3 kJ/mol, energy change -322 ± 3 kJ/mol

C[C@@]1(Cl)[C@@H]([SiH3])C[O:3][O:2]C(Br)=[CH:1]1>>C[C@@]1(Cl)[C@@H]([SiH3])C[O:3][C@@H:1]1C(Br)=[O:2]
broken O2-O3; formed C1-O3
barrier 50 ± 9 kJ/mol, energy change -309 ± 3 kJ/mol

[SiH3][C@H]1COOC(Br)=C[C@:2]1([CH3:1])[Cl:3]>>[ClH:3].[SiH3]C1COOC(Br)=C[C:2]1=[CH2:1]
broken C1-H4, C2-Cl3; formed Cl3-H4
barrier 155 ± 3 kJ/mol, energy change 67 ± 3 kJ/mol

* * *

O=C=C=[C:1]1COC[CH:2]=C=[N:3]1>>O=C=C=[C:1]1COC[CH:2]1C#[N:3]
broken C1-N3; formed C1-C2
barrier 158 ± 9 kJ/mol, energy change -191 ± 3 kJ/mol

O=C=C=C1C[O:1][CH2:2]C=[C:3]=N1>>O=C=C=C1C[O:1][C:3](C=[CH2:2])=N1
broken O1-C2; formed O1-C3
barrier 158 ± 3 kJ/mol, energy change -212 ± 3 kJ/mol

O=C=C=C1N=[C:4]=C[CH2:3][O:2][CH2:1]1>>O=C=C=C(/N=[CH:4]\C=[CH2:3])[CH:1]=[O:2]
broken C1-H5, O2-C3; formed C4-H5
barrier 284 ± 3 kJ/mol, energy change -131 ± 3 kJ/mol

O=C=C=C1C[O:1][CH2:2][CH:3]=C=N1>>O=C=C=C(C[OH:1])N=C=[C:3]=[CH2:2]
broken O1-C2, C3-H4; formed O1-H4
barrier 308 ± 3 kJ/mol, energy change 9 ± 3 kJ/mol

* * *

C=C(C)C[C@@:1]1([SH:2])[C@H](C)[SiH2:3]1>>C=C(C)C[C:1](C(C)[SiH3:3])=[S:2]
broken C1-Si3, S2-H4; formed Si3-H4
barrier 145 ± 3 kJ/mol, energy change -66 ± 3 kJ/mol

C[C@H]1[C@@:3](C[C:2](C)=[CH2:1])([SH:4])[SiH2:5]1>>C[C@H]1[C:3](=[S:4])C[C@H:2](C)[CH2:1][SiH2:5]1
broken C3-Si5, S4-H6; formed C1-Si5, C2-H6
barrier 238 ± 9 kJ/mol, energy change -179 ± 3 kJ/mol

C[C@@H]1[SiH2][C@]1(C[C:2](C)=[CH2:1])[SH:3]>>C[C@@H]1[SiH2][C@@]12C[C@@H:2](C)[CH2:1][S:3]2
broken S3-H4; formed C1-S3, C2-H4
barrier 260 ± 9 kJ/mol, energy change -63 ± 3 kJ/mol

C=C(C)[CH2:1][C@:2]1([SH:3])[SiH2][C@H]1C>>C=C(C)/[CH:1]=[C:2]1/[SiH2]C1C.[SH2:3]
broken C1-H4, C2-S3; formed S3-H4
barrier 307 ± 3 kJ/mol, energy change 99 ± 3 kJ/mol

* * *

N=C1C=[N:3][C:2]1=O.NOC(F)C[NH2:1]>>N=C(C=[NH:3])[C:2](=O)[NH:1]CC(F)ON
broken N1-H4, C2-N3; formed N1-C2, H4-N3
barrier 112 ± 4 kJ/mol, energy change -200 ± 4 kJ/mol